[1,3] hydrogen shift, calculated (gas phase, electronic energies; closed-shell steps only; machine-learned potential, ±2 kJ/mol)

(reaction energy, barrier; kJ/mol)
C=C(CCOC)NC → C/N=C(/C)CCOC: -4, 264
CN/C=C/SCCl → C/N=C/CSCCl: -1, 264
C=C(NO)C(F)=C=O → C/C(=N/O)C(F)=C=O: -79, 211
CN(C)C(O)C(N)=S → CN(C)/C(O)=C(\N)S: 79, 303
CSCC1=NCC1 → CS/C=C1\CCN1: 16, 311
CCN(C=O)C(C)=O → C=C(O)N(C=O)CC: 82, 302
CCC(CN)NCC(=O)O → CC[C-](C[NH3+])NCC(=O)O: 256, 297
C=C(N)NCCF → C=C([NH-])[NH2+]CCF: 170, 218
CP(C)N=C(O)O → CP(C)NC(=O)O: -72, 133
CONC(=S)C(C)(C)S → CO/N=C(/S)C(C)(C)S: 12, 140
CC(=N)C(C)C(=N)O → CC(=N)C(C)C(N)=O: -55, 147